Isomers, calculated energies in kJ/mol (electronic energies, gas phase; best shapes found)

isomer,energy
C=C=NC1=CCC1=O,0
C=C=NC(=C=O)C=C,17 ± 2
C#C/N=C(/C=C)C=O,46 ± 2
C=CC#COCC#N,69 ± 2
C=CC1=C([O-])CC#[N+]1,99 ± 9
C#CN1C(=C=O)C1C,193 ± 2